Easiest reactions found, calculated (gas phase, no zero-point energy; products apart; closed-shell steps only; machine-learned potential)

From [N-]=[N+]=NC(=O)c1ncccc1CN
→ NCc1cccnc1-c1nnno1: activation energy 20.3 ± 0.9 kcal/mol; energy change 12.7 ± 0.9 kcal/mol  (ring closure (ring of 5))
→ N#N.NCc1cccnc1N=C=O: activation energy 28.2 ± 0.9 kcal/mol; energy change -61.1 ± 0.9 kcal/mol  (loss of nitrogen)
From C=C1C[C@H](N)[C@H](C)[C@H](O)C1=O
→ C[C@H]1[C@@H]2CC(=C(O)[C@H]1O)CN2: activation energy 55.4 ± 0.8 kcal/mol; energy change 32.9 ± 0.8 kcal/mol
→ C=C(C)C(=O)[C@@H](O)[C@@H](C)C=N: activation energy 55.7 ± 0.8 kcal/mol; energy change 15.0 ± 0.8 kcal/mol
→ C=C1C[C@@H]2N[C@@]1(O)[C@@H](O)[C@H]2C: activation energy 57.5 ± 0.8 kcal/mol; energy change 4.0 ± 0.8 kcal/mol
→ C=CC(N)CC(=C)/C(O)=C/O: activation energy 61.4 ± 0.8 kcal/mol; energy change 31.9 ± 0.8 kcal/mol
→ C=C(CC(N)CC)C(=O)C=O: activation energy 101.3 ± 0.8 kcal/mol; energy change 16.8 ± 0.8 kcal/mol
→ C=C(CC=N)C(=O)C(O)CC: activation energy 102.9 ± 0.8 kcal/mol; energy change 14.9 ± 0.8 kcal/mol
From FC(F)(F)Oc1ncccc1C1CCC1
→ C=CCCc1cccnc1OC(F)(F)F: activation energy 74.0 ± 1.1 kcal/mol; energy change -3.2 ± 1.1 kcal/mol
→ C=C(CC)c1cccnc1OC(F)(F)F: activation energy 81.7 ± 2.3 kcal/mol; energy change -5.0 ± 1.1 kcal/mol
From CN(O)[C@H](O)[C@@H]1CCO1
→ C=N[C@H](O)[C@@H]1CCO1.O: activation energy 59.5 ± 0.6 kcal/mol; energy change -20.8 ± 0.6 kcal/mol  (loss of water)
→ C=CC(O)N(C)O.C=O: activation energy 62.9 ± 0.6 kcal/mol; energy change 13.5 ± 0.6 kcal/mol  (retro-[2+2] cycloaddition)
→ C=C.CN(O)C(O)C=O: activation energy 63.8 ± 0.6 kcal/mol; energy change 8.0 ± 0.6 kcal/mol  (retro-[2+2] cycloaddition)
→ C/N=C(/O)C1CCO1.O: activation energy 66.8 ± 0.6 kcal/mol; energy change -27.6 ± 0.6 kcal/mol  (loss of water)